Reactions found by calculation (gas phase, no zero-point energy; closed-shell steps only; ±0.9 kcal/mol)

reactant: C[C@@H](CCl)C[BH2-:3][O+:1]1[C@@H](C)SC[CH2:2]1
product: C[C@@H](CCl)C[BH:3][O:1][C@@H](C)SC[CH3:2]
bonds: broken O1-C2, B3-H4; formed C2-H4
barrier: 63 kcal/mol
reaction energy: -42 kcal/mol

reactant: C[C@H]1SC[CH2:2][O+:1]1[BH2-:3][CH2:4][C@@H](C)CCl
product: C[C@@H](SC[CH2:2][CH2:4][C@@H](C)CCl)[O:1][BH2:3]
bonds: broken O1-C2, B3-C4; formed C2-C4
barrier: 76 kcal/mol
reaction energy: -31 kcal/mol